Calculated start, saddle point and product (electronic energies, gas phase; from a machine-learned potential, ±2 kJ/mol)

COC1(SC)CCC1=O → C=S.COC1=C(O)CC1

Start (Å)
C 1.442 -1.412 1.252
O 0.399 -1.320 0.294
C -0.141 -0.052 0.175
S 0.989 1.214 -0.482
C 1.392 0.428 -2.054
C -0.935 0.570 1.357
C -2.103 0.916 0.396
C -1.432 0.031 -0.654
O -1.780 -0.468 -1.684
H 1.739 -2.455 1.284
H 2.289 -0.788 0.966
H 1.092 -1.103 2.240
H 2.074 1.099 -2.569
H 0.494 0.283 -2.650
H 1.878 -0.528 -1.881
H -1.207 -0.205 2.071
H -0.461 1.402 1.870
H -2.137 1.962 0.098
H -3.096 0.584 0.688

Saddle point (Å), 213 kJ/mol above the start
C 1.457 -1.500 1.529
O 0.474 -1.539 0.496
C -0.243 -0.422 0.372
S 1.158 1.135 -0.628
C 1.221 0.689 -2.235
C -0.909 0.466 1.413
C -1.849 0.959 0.263
C -1.123 -0.023 -0.636
O -1.154 -0.294 -1.894
H 1.865 -2.501 1.597
H 2.237 -0.787 1.265
H 1.003 -1.219 2.480
H 0.949 1.437 -2.971
H -0.149 -0.010 -2.257
H 1.907 -0.088 -2.550
H -1.416 -0.091 2.200
H -0.278 1.238 1.847
H -1.754 2.008 -0.003
H -2.895 0.703 0.424

Product (Å), 165 kJ/mol from the start
C 1.429 -1.497 1.482
O 0.410 -1.661 0.502
C -0.447 -0.615 0.440
S 1.497 1.630 -0.742
C 1.704 1.242 -2.290
C -1.047 0.305 1.478
C -1.875 0.904 0.288
C -1.159 -0.096 -0.569
O -1.278 -0.313 -1.898
H 2.011 -2.413 1.479
H 2.068 -0.650 1.233
H 0.992 -1.349 2.471
H 1.100 1.685 -3.075
H -0.727 -1.069 -2.125
H 2.447 0.513 -2.598
H -1.654 -0.175 2.246
H -0.361 1.015 1.941
H -1.659 1.948 0.069
H -2.949 0.753 0.384

Changing bonds at start, saddle and product (Å; atoms numbered as listed): C3-S4 1.82, 2.32, 3.20; C5-H14 1.09, 1.54, 3.36; O9-H14 2.58, 1.11, 0.96


C=N[C@H]1NCO[C@@H]1C → C=N.CC1C=NCO1

Start (Å)
C -1.426 1.595 1.545
N -0.963 1.343 0.391
C -0.583 -0.038 0.135
N -1.210 -0.544 -1.081
C -0.144 -0.610 -2.082
O 0.998 -0.938 -1.338
C 0.923 -0.119 -0.180
C 1.772 -0.708 0.915
H -1.548 0.828 2.314
H -1.719 2.609 1.787
H -0.843 -0.675 0.989
H -1.950 0.083 -1.369
H -0.323 -1.401 -2.806
H 0.002 0.348 -2.600
H 1.261 0.893 -0.431
H 2.812 -0.759 0.599
H 1.430 -1.712 1.159
H 1.714 -0.087 1.808

Saddle point (Å), 235 kJ/mol above the start
C -1.809 1.618 1.246
N -1.027 1.228 0.284
C -0.456 -0.156 0.232
N -1.200 -0.533 -0.937
C -0.183 -0.612 -1.978
O 1.049 -0.921 -1.345
C 1.035 -0.186 -0.134
C 1.921 -0.865 0.880
H -1.804 1.109 2.200
H -2.489 2.436 1.067
H -0.700 -0.694 1.147
H -1.444 1.011 -0.771
H -0.409 -1.404 -2.688
H -0.077 0.340 -2.523
H 1.370 0.842 -0.320
H 2.940 -0.934 0.506
H 1.554 -1.871 1.078
H 1.932 -0.302 1.813

Product (Å), 45 kJ/mol from the start
C -1.823 2.583 1.353
N -0.774 2.423 0.655
C -0.472 -0.739 0.081
N -1.144 -1.207 -0.890
C -0.227 -1.327 -2.007
O 1.084 -0.997 -1.555
C 0.979 -0.502 -0.223
C 1.930 -1.239 0.698
H -1.956 1.974 2.242
H -2.613 3.297 1.120
H -0.922 -0.531 1.043
H -0.781 3.053 -0.146
H -0.232 -2.346 -2.391
H -0.540 -0.641 -2.799
H 1.189 0.572 -0.200
H 2.955 -1.113 0.355
H 1.694 -2.303 0.709
H 1.855 -0.848 1.713

Changing bonds at start, saddle and product (Å; atoms numbered as listed): N2-C3 1.45, 1.50, 3.23; N4-H12 1.01, 1.57, 4.34; N2-H12 2.38, 1.16, 1.02


C[C@H]1C[C@@]12COCP2 → C=P[C@@]1(CO)C[C@@H]1C

Start (Å)
C 0.732 1.501 -1.479
C 0.694 0.026 -1.189
C 1.676 -0.578 -0.230
C 0.223 -0.503 0.152
C -0.266 0.435 1.248
O -1.534 -0.002 1.735
C -2.163 -0.890 0.826
P -0.844 -1.982 0.127
H 1.135 2.065 -0.637
H -0.262 1.892 -1.699
H 1.369 1.699 -2.340
H 0.430 -0.596 -2.036
H 2.342 0.108 0.279
H 2.102 -1.547 -0.449
H -0.359 1.458 0.875
H 0.411 0.436 2.104
H -2.927 -1.438 1.370
H -2.636 -0.346 -0.001
H -0.460 -2.514 1.385

Saddle point (Å), 237 kJ/mol above the start
C -0.880 -1.110 1.697
C -0.495 -1.312 0.255
C -1.430 -0.845 -0.825
C -0.118 -0.141 -0.623
C -0.074 1.261 -0.022
O 1.127 1.920 -0.583
C 2.180 0.778 -0.687
P 1.227 -0.231 -1.894
H -1.463 -1.956 2.060
H -1.494 -0.217 1.824
H -0.003 -1.010 2.338
H 0.053 -2.222 0.048
H -2.329 -0.335 -0.503
H -1.541 -1.441 -1.719
H -0.906 1.897 -0.313
H 0.060 1.278 1.057
H 2.289 0.422 0.336
H 3.081 1.259 -1.050
H 0.918 1.678 -1.658

Product (Å), 31 kJ/mol from the start
C -1.437 -1.218 1.502
C -0.717 -1.265 0.180
C -1.164 -0.464 -0.994
C 0.170 -0.135 -0.328
C 0.237 1.158 0.439
O 0.382 2.293 -0.402
C 2.796 0.412 -1.057
P 1.634 -0.762 -1.226
H -2.220 -1.974 1.521
H -1.911 -0.255 1.682
H -0.755 -1.421 2.328
H -0.334 -2.249 -0.066
H -1.962 0.250 -0.828
H -1.156 -0.917 -1.974
H -0.656 1.270 1.060
H 1.103 1.168 1.102
H 2.654 1.367 -0.570
H 3.768 0.222 -1.492
H -0.231 2.191 -1.134

Bond lengths, start to saddle to product (Å; atoms in order): O6-C7 1.42, 1.56, 3.13; P8-H19 1.42, 1.95, 3.49; O6-H19 2.75, 1.12, 0.96